Calculated start, saddle point and product (gas phase, no zero-point energy; ±1.5 kJ/mol)

N#CC1CN1 → C=[NH+][CH-]C#N (ring opening)

Reactant (Å):
C 0.70 -0.79 -0.17
N -0.16 -0.18 -1.19
C 0.03 0.51 0.10
C -1.13 0.56 0.96
N -2.03 0.62 1.67
H 1.77 -0.76 -0.31
H 0.30 -1.68 0.28
H 0.40 0.28 -1.89
H 0.64 1.40 0.12

Transition state (Å), 171 kJ/mol above it:
C 0.99 -0.96 -0.40
N 0.04 -0.13 -0.90
C -0.12 0.65 0.24
C -1.39 0.77 0.86
N -2.42 0.87 1.37
H 2.00 -1.00 -0.80
H 0.69 -1.63 0.39
H 0.02 0.22 -1.84
H 0.73 1.17 0.66

Product (Å), at 51 kJ/mol:
C 1.41 -0.77 -0.58
N 0.23 -0.18 -0.43
C -0.35 0.37 0.65
C -1.63 0.92 0.51
N -2.70 1.37 0.39
H 1.68 -1.14 -1.55
H 2.06 -0.85 0.27
H -0.34 -0.14 -1.27
H 0.18 0.38 1.58

Changing bonds at start, saddle and product (Å; atoms numbered as listed): C1–C3 1.48, 2.06, 2.43